Calculated reactions (electronic energies, gas phase; products apart; ±2 kJ/mol)

Cl/[C:1](CC1CC1)=[O+]/[BH3-:2]>>Cl[CH:1](CC1CC1)O[BH2:2]
broken B2–H3; formed C1–H3
reaction energy -148 kJ/mol   Ea = 56 kJ/mol

[BH3-]/[O+]=[C:2](/Cl)[CH2:1][CH:3]1CC1>>C1C[C:3]1=[CH2:1].[BH3-]/[O+]=[CH:2]/Cl
broken C1–C2, C3–H4; formed C2–H4
reaction energy 185 kJ/mol   Ea = 330 kJ/mol

[BH3-]/[O+:2]=C(/Cl)[CH2:1][CH:3]1C[CH2:4]1>>C1[CH:3]=[CH:4]1.[BH3-][OH+:2]C(Cl)=[CH2:1]
broken C1–C3, C4–H5; formed O2–H5
reaction energy 303 kJ/mol   Ea = 346 kJ/mol